C=C=CC(C)C with 7 partners: lowest computed barriers found (gas phase, no zero-point energy; relative to the pair in contact; products in contact; closed-shell steps only)

barrier and reaction energy in kcal/mol
methoxide → CO.[CH-]=C=CC(C)C   0.4 ± 0.3   -4.8 ± 0.3
hydroxide → O.[CH2-]C#CC(C)C   1.4 ± 0.3   -4.5 ± 0.3
cyanomethanide → CC#N.[CH2-]C#CC(C)C   10.5 ± 0.6   2.4 ± 0.7
fluoride → [CH2-]/C(F)=C/C(C)C   11.1 ± 0.5   1.4 ± 0.5
methaniminium → C#CC(C[NH3+])C(C)C   12.0 ± 0.6   -25.1 ± 0.6
methanethiolate → [CH2-]/C(=C/C(C)C)SC   12.3 ± 0.6   1.2 ± 0.6
bromide → C=[C-]/C=C\C.CBr   92.6 ± 2.1   68.6 ± 0.6